Computed activation energies (electronic energies, gas phase; ±0.5 kcal/mol)

reaction, barrier (kcal/mol)
C=NC(C)(N)C=S -> CC1=NCSC1N | 32.8
C=NC(C)(N)C=S -> C#N.C/C([NH3+])=C/[S-] | 45.1
C=NC(C)(N)C=S -> C=NC(C)([NH3+])[C-]=S | 59.4
C=NC(C)(N)C=S -> C=NC(=C)N.C=S | 64.1